N#CCCC(=O)Cl with 6 partners: lowest calculated barriers found (electronic energies, gas phase; reactants and products apart; machine-learned potential, ±0.7 kcal/mol)

barrier and reaction energy in kcal/mol
hydrogen cyanide → N#CC/C=C(/Cl)OC=N   43   +13
nitrone → CN(CCl)OC(=O)CCC#N   10   -23
silane → N#CCCC=O.[SiH3]Cl   37   -26
hydroxyborane → N#CCCC(Cl)OBO   19   -46
N,N-dimethylvinylamine → CC(N=C=CCC(=O)Cl)N(C)C   31   +6
ethanol → CCOC(=O)CCC#N.Cl   15   -15